Easiest reactions found, calculated (electronic energies, gas phase; reactants and products apart; closed-shell steps only)

Reactions of C=C/C(N)=C(\CC)SC

| product | reaction energy (eV) | barrier (eV) | kind |
|---|---|---|---|
| C/C=C(N)\C(=C/C)SC | 0.02 ± 0.03 | 1.77 ± 0.03 | [1,5] hydrogen shift |
| C/C=C(SC)/C(N)=C\C | 0.04 ± 0.03 | 1.78 ± 0.03 | [1,5] hydrogen shift |
| C.C=CC(=N)C(=S)CC | 0.75 ± 0.03 | 2.75 ± 0.03 | loss of methane |

Reactions of [SH+]=CC=[B-]1CC1

| product | reaction energy (eV) | barrier (eV) | kind |
|---|---|---|---|
| SC1C=BCC1 | 0.58 ± 0.02 | 1.62 ± 0.02 | [1,3] shift of a group |
| C=C/[BH-]=C\C=[SH+] | -0.49 ± 0.02 | 1.86 ± 0.02 |  |

Reactions of C=NC(F)=C=C(S)OC

| product | reaction energy (eV) | barrier (eV) | kind |
|---|---|---|---|
| C=[NH+]C(F)=C=C([S-])OC | 0.71 ± 0.03 | 0.99 ± 0.03 | [1,5] hydrogen shift |
| C=NC#CC(=S)OC.F | 0.11 ± 0.03 | 1.32 ± 0.03 | loss of hydrogen fluoride |
| CO/C(S)=C1\CN=C1F | -0.60 ± 0.03 | 1.34 ± 0.03 | ring closure (ring of 4) |
| C=N/C(F)=C/C(=S)OC | -1.43 ± 0.03 | 1.39 ± 0.03 | [1,3] hydrogen shift |
| C=N/C(F)=C\C(=S)OC | -1.34 ± 0.03 | 1.41 ± 0.03 | [1,3] hydrogen shift |
| COC/N=C(/F)C#CS | -0.22 ± 0.03 | 1.83 ± 0.03 | [1,5] shift of a group |
| C=NC(F)C#CS.C=O | 0.67 ± 0.03 | 2.39 ± 0.03 | loss of formaldehyde |

Reactions of C/N=C(/F)C(=O)F

| product | reaction energy (eV) | barrier (eV) | kind |
|---|---|---|---|
| C=N/C(F)=C(\O)F | 0.87 ± 0.02 | 2.20 ± 0.02 | [1,5] hydrogen shift |
| C=N[C@@]1(F)O[C@@H]1F | 1.33 ± 0.02 | 2.93 ± 0.02 |  |
| C=[NH+]/C(F)=C(\[O-])F | 0.94 ± 0.02 | 2.94 ± 0.02 | [1,2] hydrogen shift |

Reactions of O=C1OCCC1NO

| product | reaction energy (eV) | barrier (eV) | kind |
|---|---|---|---|
| O=C1OCCC1[NH2+][O-] | 0.86 ± 0.02 | 2.18 ± 0.02 | [1,2] hydrogen shift |
| O=C1ONC1CCO | 0.65 ± 0.02 | 2.45 ± 0.02 |  |
| N=O.OC1=CCCO1 | 2.31 ± 0.02 | 2.45 ± 0.02 |  |
| N=C1CCOC1=O.O | -1.10 ± 0.02 | 2.45 ± 0.02 | loss of water |
| OCC/C=N/O.[C-]#[O+] | 0.80 ± 0.02 | 3.12 ± 0.02 | loss of carbon monoxide |
| O[C@@]12OCC[C@H]1NO2 | 2.67 ± 0.02 | 3.20 ± 0.02 |  |
| ONC1=C(O)OCC1 | 1.02 ± 0.02 | 3.79 ± 0.03 | [1,3] hydrogen shift |
| O=C1OCCNC1O | -1.14 ± 0.02 | 3.90 ± 0.03 |  |

Reactions of CC1C=CPC1.CO/N=C(\N)O

| product | reaction energy (eV) | barrier (eV) | kind |
|---|---|---|---|
| CON(C(N)=O)[C@@H]1CPC[C@@H]1C | -1.17 ± 0.04 | 1.15 ± 0.04 | addition |
| CON(C(=N)O)[C@@H]1CPC[C@H]1C | -0.38 ± 0.04 | 1.82 ± 0.04 | addition |